Lowest calculated barriers found (gas phase, electronic energies; reactants and products apart; closed-shell steps only)

Reactions of CS(=O)(=O)CS(N)(=O)=O

| product | barrier (kcal/mol) | reaction energy (kcal/mol) | kind |
|---|---|---|---|
| CS(=O)(=O)CS(=N)(=O)O | 48.1 ± 0.6 | 22.6 ± 0.6 | [1,3] hydrogen shift |
| CS(=O)(O)=CS(N)(=O)=O | 54.5 ± 0.6 | 30.3 ± 0.6 | [1,3] hydrogen shift |
| CS(=O)(=O)C=S(N)(=O)O | 59.8 ± 0.6 | 29.9 ± 0.6 | [1,3] hydrogen shift |
| C=S(=O)(O)CS(N)(=O)=O | 64.3 ± 0.6 | 38.5 ± 0.7 | [1,3] hydrogen shift |


Reactions of CN=C=C(Br)N(C)N

| product | barrier (kcal/mol) | reaction energy (kcal/mol) | kind |
|---|---|---|---|
| C/N=C(\Br)[C]N(C)N | 19.1 ± 0.6 | 6.9 ± 0.6 | [1,2] shift of a group |
| C/N=C/[C-](Br)[N+](C)=N | 33.5 ± 0.6 | -4.2 ± 0.6 | [1,4] hydrogen shift |
| CN=N.CNC#CBr | 54.0 ± 0.6 | 33.0 ± 0.6 |  |
| C/N=C(N)/C(Br)=N/C | 54.6 ± 0.6 | -53.6 ± 0.6 | [1,3] shift of a group |
| C=NC(Br)=C=NC.N | 75.0 ± 0.6 | -10.9 ± 0.6 | loss of ammonia |


Reactions of C=C(C)OC(CN)NCC

| product | barrier (kcal/mol) | reaction energy (kcal/mol) | kind |
|---|---|---|---|
| C=C(C)O.CC/N=C\CN | 43.4 ± 0.7 | 17.8 ± 0.7 |  |
| CC(C)=O.CC/N=C/CN | 48.5 ± 0.7 | 1.9 ± 0.7 | loss of acetone |
| C.C=NC(CN)OC(=C)C | 95.2 ± 2.1 | 18.8 ± 0.7 | loss of methane |
| C.C#COC(CN)NCC | 126.4 ± 0.7 | 43.4 ± 0.7 | loss of methane |


Reactions of C=CC(S)CS.OP1N2OCSN21

| product | barrier (kcal/mol) | reaction energy (kcal/mol) | kind |
|---|---|---|---|
| C[C@@H](S)[C@H](CS)OP1N2OCSN21 | 42.6 ± 0.9 | -13.5 ± 0.9 |  |


Reactions of CCC1=C=CCBC1

| product | barrier (kcal/mol) | reaction energy (kcal/mol) | kind |
|---|---|---|---|
| B1CC=CC2(C1)CC2 | 38.2 ± 2.1 | -27.5 ± 0.6 |  |


Reactions of C[C@@H](CBr)C[C@H](C)O

| product | barrier (kcal/mol) | reaction energy (kcal/mol) | kind |
|---|---|---|---|
| CC(O)CC(C)(C)Br | 57.8 ± 0.6 | -2.0 ± 0.6 |  |
| CC[C@@H](Br)C[C@H](C)O | 66.6 ± 0.6 | -0.6 ± 0.6 |  |
| C=CCC(C)CBr.O | 70.3 ± 0.6 | 15.3 ± 0.6 | loss of water |
| C/C=C/C(C)CBr.O | 71.5 ± 0.6 | 13.7 ± 0.6 | loss of water |
| CC(C)CBr.CC=O | 90.1 ± 0.6 | 13.5 ± 0.6 | loss of acetaldehyde |
| C.CC(CBr)CC=O | 92.3 ± 0.6 | 12.3 ± 0.6 | loss of methane |


Reactions of OC1CCCSN1

| product | barrier (kcal/mol) | reaction energy (kcal/mol) | kind |
|---|---|---|---|
| NSCCCC=O | 49.3 ± 0.5 | 9.5 ± 0.5 |  |
| C1=NSCCC1.O | 62.0 ± 0.5 | 11.3 ± 0.5 | loss of water |
| C1=CNSCC1.O | 63.5 ± 0.5 | 19.4 ± 0.5 | loss of water |
| N=C(O)CCCS | 73.9 ± 2.1 | -5.4 ± 0.5 |  |
| CCCSNC=O | 82.7 ± 0.5 | 0.1 ± 0.5 |  |


Reactions of C=C1O/C(=C\Cl)C(=C)C1(S)Cl

| product | barrier (kcal/mol) | reaction energy (kcal/mol) | kind |
|---|---|---|---|
| C=C1O/C(=C\Cl)C(=C)C1=S.Cl | 35.9 ± 0.8 | 3.7 ± 0.8 | loss of hydrogen chloride |
| C=C1/C(=C/Cl)O[C@@]2(C)S[C@@]12Cl | 40.1 ± 0.8 | -7.2 ± 0.8 |  |
| C=C1O/C(=C\Cl)[C@@]2(C)S[C@@]12Cl | 45.9 ± 2.2 | -7.1 ± 0.8 |  |
| C=C1[O+]=C(CCl)C(=C)C1([S-])Cl | 49.6 ± 0.8 | 31.4 ± 2.2 | [1,5] hydrogen shift |
| C=C1OC2=C(C[C@@H]2Cl)[C@@]1(S)Cl | 51.8 ± 0.8 | 23.3 ± 0.8 | ring closure (ring of 4) |
| O=C1CCC(=C=CCl)C1(S)Cl | 73.4 ± 2.1 | -3.3 ± 0.8 | [3,3] sigmatropic shift |